Addition, calculated (gas phase, no zero-point energy; relative to separate molecules; closed-shell steps only; ±0.8 kcal/mol)

barrier in kcal/mol
- BNC=O.COn1oo[pH]oc1=O → CON1OOPOC1OBNC=O: 14.4
- CCCC#CBr.O/C(F)=C/OP → CCC/C(=C\Br)C(OP)C(=O)F: 16.6
- CCCC#CBr.O/C(F)=C/OP → CCC/C=C(\Br)C(OP)C(=O)F: 17.8
- C#CC1COC1.[SiH3]C/N=C\Br → [SiH3]/C=N/C(Br)/C=C/C1COC1: 33.0
- CCO/C=N/O.N#CC(=S)SN → CCOC(N=O)C(=N)C(=S)SN: 34.5
- CPC(C)S.NSCC=O → CP[C@H](C)S[C@@H](O)CSN: 38.3
- CC(=O)NCCl.FC(Br)C1=CC1 → C/C(=N/CCl)O[C@H]1C[C@@H]1[C@H](F)Br: 44.2
- FC(Cl)=C1CC1.OCOC1=CC1 → FC(Cl)C1(OCOC2=CC2)CC1: 57.7
- CC(=O)NCCl.FC(Br)C1=CC1 → C[C@](O)(NCCl)C1=C([C@@H](F)Br)C1: 59.7
- CCSSCCl.NC(=S)CBr → C[C@H](SSCCl)[C@](N)(S)CBr: 71.5